Calculated start, saddle point and product (electronic energies, gas phase; ±0.6 kcal/mol)

CNC(C)(N)CCS → CC(=N)CCS.CN (loss of methylamine)

22
reactant, positions in Å
C -0.08 -2.28 -1.02
N -0.10 -0.91 -1.52
C 0.24 0.15 -0.57
C 1.63 -0.12 -0.00
N 0.18 1.36 -1.37
C -0.81 0.26 0.55
C -0.54 1.36 1.57
S -1.81 1.44 2.87
H -0.44 -2.93 -1.81
H 0.95 -2.57 -0.80
H -0.69 -2.45 -0.13
H -1.01 -0.69 -1.90
H 1.64 -0.96 0.69
H 2.32 -0.33 -0.82
H 1.99 0.76 0.53
H 0.52 2.16 -0.85
H 0.79 1.24 -2.17
H -0.88 -0.68 1.09
H -1.77 0.45 0.08
H 0.39 1.18 2.12
H -0.46 2.34 1.11
H -2.83 1.75 2.06

22
transition state, 53.4 kcal/mol above the reactant
C 0.45 -2.14 -1.50
N -0.21 -0.84 -1.39
C 0.23 0.24 -0.31
C 1.48 -0.21 0.40
N 0.36 1.33 -1.23
C -0.97 0.38 0.64
C -0.78 1.52 1.61
S -2.21 1.78 2.69
H 0.04 -2.69 -2.35
H 1.51 -1.99 -1.67
H 0.31 -2.73 -0.60
H -1.22 -0.95 -1.36
H 1.34 -1.11 1.00
H 2.29 -0.38 -0.31
H 1.80 0.59 1.07
H 1.31 1.68 -1.22
H 0.07 0.07 -2.05
H -1.15 -0.55 1.18
H -1.85 0.60 0.02
H 0.04 1.33 2.30
H -0.55 2.43 1.06
H -3.07 2.14 1.73

22
product, 9.7 kcal/mol relative to the reactant
C 0.17 -2.79 -2.06
N -0.55 -1.85 -1.19
C 0.56 0.90 -0.03
C 1.72 0.26 0.67
N 0.59 1.40 -1.21
C -0.75 0.93 0.71
C -0.74 1.98 1.82
S -2.29 2.04 2.75
H -0.21 -2.84 -3.08
H 1.22 -2.50 -2.10
H 0.12 -3.79 -1.63
H -1.52 -2.12 -1.12
H 1.51 -0.81 0.77
H 2.64 0.39 0.11
H 1.85 0.67 1.67
H 1.54 1.32 -1.59
H -0.54 -0.93 -1.60
H -0.95 -0.05 1.14
H -1.54 1.16 0.00
H 0.02 1.76 2.57
H -0.53 2.97 1.41
H -3.07 2.40 1.73

Bond lengths, start to saddle to product (Å; atoms in order): N2–C3 1.46, 1.59, 3.18; N5–H17 1.01, 1.53, 2.62; N2–H17 2.42, 1.16, 1.01


N#CO[C@H]1C(=O)[C@@H]1C#CF → N#COC(=O)/C=C/C#CF

12
reactant, positions in Å
N -1.83 -0.64 -3.46
C -1.61 -0.17 -2.42
O -1.41 0.38 -1.26
C -0.39 -0.26 -0.49
C 1.01 0.16 -0.66
O 2.01 0.15 -1.31
C 0.30 0.67 0.54
C 0.55 0.17 1.87
C 0.79 -0.28 2.95
F 1.04 -0.75 4.11
H -0.63 -1.26 -0.18
H 0.00 1.71 0.45

12
transition state, 16.8 kcal/mol above the reactant
N -1.85 -1.07 -3.10
C -1.69 -0.39 -2.17
O -1.44 0.34 -1.15
C -0.01 -0.06 -0.50
C 1.16 0.27 -1.20
O 2.02 0.58 -1.90
C 0.44 0.65 0.67
C 0.29 0.12 1.97
C 0.18 -0.32 3.08
F 0.06 -0.80 4.26
H -0.08 -1.13 -0.37
H 0.74 1.69 0.55

12
product, -48.8 kcal/mol relative to the reactant
N -0.82 -0.26 -4.52
C -0.84 -0.39 -3.37
O -0.93 -0.60 -2.08
C -0.24 -0.20 0.12
C 0.00 0.11 -1.29
O 0.81 0.83 -1.78
C 0.55 0.36 1.04
C 0.41 0.13 2.44
C 0.34 -0.04 3.62
F 0.24 -0.23 4.88
H -1.04 -0.88 0.37
H 1.34 1.03 0.72

Changing bonds at start, saddle and product (Å; atoms numbered as listed): O3–C4 1.42, 1.62, 2.34; C5–C7 1.49, 2.04, 2.41; O3–C5 2.51, 2.59, 1.42